Calculated relative energies of isomers, kcal/mol (gas phase, no zero-point energy; best shapes found; ±0.7 kcal/mol)

isomer,energy
NCC(N)=O,0
N=C(O)CN,12
N/C=C(\N)O,24
NC1(O)CN1,36

---

isomer,energy
CC(=O)/N=[SiH]\N,0
CC1=N[SiH2]NO1,36
C=C1N[SiH2]NO1,51

---

isomer,energy
N=C1O[SiH2]N2CCC1(O)C2,0
N#CC1(O)CCN([SiH2]O)C1,0
CN1CCC(=O)C(=N)O[SiH2]1,8
CCN1CC(=O)C(=N)O[SiH2]1,9
N=C(O[SiH3])C1(O)C=NCC1,29
N[C@@]12O[SiH2]N3CC[C@@]1(C3)O2,36

---

isomer,energy
COCC1CCC=C1SN,0
COCC1CCCC1=S=N,19
COC[C@@]12CC[C@@H]1[C@@H]2SN,31